Calculated reactions, lowest barriers found (gas phase, no zero-point energy; reactants and products apart; closed-shell steps only)

product, reaction energy, barrier (kJ/mol)

Reactions of C=C(C)[C@H]1[C@@H]2CC[C@H]1N2
CC1=C[C@@H]2CC[C@H](C1)N2	-138 ± 3	190 ± 9  ([1,3] shift of a group)

Reactions of CC1(S)C=CSC1=S
C[C@@]12C=CS[C@]1(S)S2	28 ± 2	120 ± 2
CC1(/C=C\S)SC1=S	99 ± 2	215 ± 2
CC1C=[S+]C([S-])=C1S	122 ± 9	234 ± 2  ([1,2] shift of a group)
C[C@@]12S[C@@H]1CSC2=S	-17 ± 2	242 ± 2

Reactions of C=C(C(C)O)C(C)(C)C(=O)F
C=CC(=C)C(C)(C)C(=O)F.O	52 ± 3	298 ± 3  (loss of water)
C/C(O)=C1\COC(F)C1(C)C	19 ± 3	340 ± 9
C/C(O)=C1\CC(O)(F)C1(C)C	54 ± 3	346 ± 3
C=CC(C)(C)C(=O)F.CC=O	54 ± 3	359 ± 3  (loss of acetaldehyde)
C.C=C(C=O)C(C)(C)C(=O)F	33 ± 3	386 ± 3  (loss of methane)

Reactions of C/C=C(\Cl)CS.C1OC12NN2
CC[C@@](Cl)(CS)N1N[C@@]12CO2	-84 ± 3	236 ± 3  (addition)

Reactions of [BH3-]N([N+]#N)C(=O)CCC(=O)O
BNC(=O)CCC(=O)O.N#N	-386 ± 3	90 ± 3  (loss of nitrogen)

Reactions of CCC(=O)SC(C)=C=C(O)P
CC#CC(=O)P.CCC(=O)S	68 ± 3	173 ± 3
CC#CC(O)(P)OC(=S)CC	63 ± 3	178 ± 3  ([3,3] sigmatropic shift)
CCC(=O)S/C(C)=C\C(O)=P	-72 ± 3	193 ± 3  ([1,3] hydrogen shift)
CC#CC(O)=P.CCC(=O)S	84 ± 3	196 ± 3
CCC(=O)S/C(C)=C/C(=O)P	-82 ± 3	206 ± 3  ([1,3] hydrogen shift)
CCC(=O)SC(C)=C=C=P.O	61 ± 3	234 ± 3  (loss of water)
C=C=C=C(O)P.CCC(O)=S	152 ± 3	248 ± 3
CCC(=O)SC(C)=C=C=O.P	76 ± 3	253 ± 3

Reactions of O[C@H]1[C@@H]2[C@H](O)[C@H]12
O=C[C@@H]1C[C@H]1O	-119 ± 1	175 ± 1
O[C@@H]1C=C[C@H]1O	-67 ± 1	266 ± 1
O=C1[C@@H]2[C@H](O)[C@H]12.[H][H]	98 ± 1	369 ± 1  (loss of hydrogen)

Reactions of O=C1NNSC(O)(P)O1
O=C(O)NNSC(=O)P	-57 ± 3	142 ± 3
O=C(O)NNSC(O)=P	-22 ± 3	169 ± 3
O=C(P)OC(=O)NNS	-16 ± 3	196 ± 3
OC1=NNSC(O)(P)O1	47 ± 3	224 ± 3  ([1,3] hydrogen shift)
O=C(NNS)OC(O)=P	38 ± 3	233 ± 3